Lowest calculated barriers found (electronic energies, gas phase; reactants and products apart; closed-shell steps only)

reactant: CC(C)(CN)C(F)C#N
product: CC1(C)CNC(=N)C1F
reaction energy: -36 ± 3 kJ/mol
barrier: 262 ± 3 kJ/mol

reactant: CC(C)(CN)C(F)C#N
product: CC(C)=CN.N=C=CF
reaction energy: 233 ± 3 kJ/mol
barrier: 324 ± 3 kJ/mol

reactant: CC(C)(CN)C(F)C#N
product: [C-]#[N+][C@](C)(CN)[C@@H](C)F
reaction energy: 68 ± 3 kJ/mol
barrier: 416 ± 3 kJ/mol

reactant: CC(C)(CN)C(F)C#N
product: CC1(C)[C@@H](F)C(=N)[C@H]1N
reaction energy: 65 ± 3 kJ/mol
barrier: 421 ± 3 kJ/mol

reactant: CC(C)(CN)C(F)C#N
product: CC1(C)CNN[C]C1F
reaction energy: 238 ± 3 kJ/mol
barrier: 425 ± 3 kJ/mol

reactant: CC(C)(CN)C(F)C#N
product: C=N.CC(C)C(F)C#N
reaction energy: 102 ± 3 kJ/mol
barrier: 448 ± 3 kJ/mol

---

reactant: BC1(F)OC1=O.C=NN=C1CC1
product: [BH2-]=C(F)OC(=O)CC(=C)N=[N+]=C
reaction energy: -122 ± 9 kJ/mol
barrier: 200 ± 9 kJ/mol

---

reactant: CC(C)(O)OCSN
product: CC(C)=O.NSCO
reaction energy: 44 ± 2 kJ/mol
barrier: 138 ± 2 kJ/mol

reactant: CC(C)(O)OCSN
product: CC(C)(O)OC=S.N
reaction energy: -10 ± 2 kJ/mol
barrier: 238 ± 2 kJ/mol

reactant: CC(C)(O)OCSN
product: C=C(C)OCSN.O
reaction energy: 86 ± 2 kJ/mol
barrier: 267 ± 2 kJ/mol

reactant: CC(C)(O)OCSN
product: CC(C)(O)OSCN
reaction energy: 22 ± 2 kJ/mol
barrier: 327 ± 3 kJ/mol

reactant: CC(C)(O)OCSN
product: C.CC(=O)OCSN
reaction energy: -5 ± 2 kJ/mol
barrier: 371 ± 2 kJ/mol

---

reactant: CCN1CN(N)C1C
product: C=CN(N)CNCC
reaction energy: -19 ± 2 kJ/mol
barrier: 300 ± 2 kJ/mol